Computed reactant, transition state and product (gas phase, no zero-point energy; from a machine-learned potential, ±0.6 kcal/mol)

CCN1CC(Cl)=C1S → C=C(Cl)/C(S)=N/CC (ring opening)

Start (Å)
C 1.933 0.857 -0.559
C 0.458 0.685 -0.873
N -0.331 0.392 0.325
C -1.814 0.306 0.086
C -1.726 -1.096 0.619
Cl -2.885 -2.235 1.111
C -0.396 -0.975 0.767
S 0.875 -2.034 1.301
H 2.366 -0.065 -0.182
H 2.069 1.638 0.187
H 2.473 1.140 -1.462
H 0.062 1.616 -1.281
H 0.315 -0.096 -1.633
H -2.383 1.012 0.687
H -2.068 0.394 -0.970
H 1.445 -1.136 2.116

Saddle point (Å), 27.3 kcal/mol above the start
C 2.027 1.166 -0.112
C 0.784 0.606 -0.784
N -0.246 0.311 0.218
C -2.266 0.206 -0.020
C -1.905 -1.028 0.582
Cl -2.921 -2.059 1.497
C -0.534 -0.993 0.490
S 0.579 -2.337 0.523
H 2.495 0.420 0.529
H 1.769 2.026 0.503
H 2.757 1.475 -0.860
H 0.358 1.366 -1.441
H 1.029 -0.267 -1.392
H -3.035 0.842 0.410
H -2.061 0.364 -1.069
H 1.563 -1.697 1.167

Product (Å), -18.2 kcal/mol from the start
C 2.172 0.920 0.348
C 1.234 0.619 -0.814
N -0.131 0.478 -0.351
C -2.921 0.218 0.054
C -2.021 -0.658 0.497
Cl -2.496 -1.932 1.571
C -0.584 -0.619 0.098
S 0.246 -2.184 0.291
H 2.179 0.105 1.069
H 1.850 1.823 0.860
H 3.188 1.069 -0.016
H 1.248 1.452 -1.516
H 1.569 -0.265 -1.367
H -3.951 0.162 0.365
H -2.597 0.995 -0.620
H 1.409 -1.780 -0.229

Changing bonds at start, saddle and product (Å; atoms numbered as listed): N3–C4 1.50, 2.04, 2.83